Isomers, calculated energies in kcal/mol (gas phase, electronic energies; best shapes found; ±0.6 kcal/mol)

| isomer | energy |
|---|---|
| C[C@H]1OC(=O)[C@H](O)[C@@H]1F | 0.0 |
| C/C=C(\F)C(O)C(=O)O | 5.4 |
| C/C=C(\F)C(O)=C(O)O | 26.1 |
| C/C=C(\F)C1OC1(O)O | 34.8 |
| C=C[C@]1(F)[C@H](O)C1(O)O | 48.9 |

---

| isomer | energy |
|---|---|
| C/N=C1\C(=O)CC1(C)N | 0.0 |
| CN=C=C(O)CC(C)=N | 13.7 |
| C/N=C\C1(O)CC(=N)C1 | 14.7 |
| C=C(N)CC(O)=C=NC | 18.9 |

---

| isomer | energy |
|---|---|
| CNC=C=C=CNC(C)=O | 0.0 |
| C/N=C/C#CC(N)C(C)=O | 5.3 |
| C=C(O)NC=C=C/C=N/C | 13.2 |
| C/N=C/C#C[C@H]1N[C@]1(C)O | 22.9 |

---

| isomer | energy |
|---|---|
| CNC(C)C(N)=O | 0.0 |
| CCNCC(N)=O | 0.8 |
| C[C@H]1NC[C@@]1(N)O | 28.9 |
| C[C@H]1N[C@@]1(N)CO | 33.8 |